Computed reactions and their energies (gas phase, no zero-point energy; reactants and products apart; ±3 kJ/mol)

CC(C)c1cocn1.N=C=C=CN=N
1. CC(C)C1=COC2NN=CC(=C=N)N12; reaction energy -122 kJ/mol
N#CCO.N#COCC=S
1. N=C(N=C=CO)OCC=S; reaction energy +12 kJ/mol
2. N#CCOC(=N)OCC=S; reaction energy -115 kJ/mol
3. N#CCOC#N.OCC=S; reaction energy +1 kJ/mol
CC(=O)N1C=C(C)N1
1. CC(=N)/C=N/C(C)=O; reaction energy -153 kJ/mol
2. CC1=NN2[C@@H]1[C@@]2(C)O; reaction energy +86 kJ/mol
3. CC(=O)[N+]1=CC(C)[N-]1; reaction energy +94 kJ/mol